Calculated reactions, lowest barriers found (gas phase, electronic energies; relative to separate molecules; from a machine-learned potential, ±4 kJ/mol)

COCc1ccco1.c1ccncc1
1. COCC1=C[C@H]2[C@@H](O1)[C@H]1C=C[C@@H]2N=C1; activation energy 154 kJ/mol, ΔE 36 kJ/mol  ([4+2] cycloaddition)
2. COC[C@]12OC=C[C@H]1[C@@H]1C=C[C@H]2N=C1; activation energy 165 kJ/mol, ΔE 39 kJ/mol  ([4+2] cycloaddition)
3. COC[C@]12OC=C[C@H]1[C@@H]1C=C[C@H]2C=N1; activation energy 166 kJ/mol, ΔE 34 kJ/mol  ([4+2] cycloaddition)
4. COC[C@]12C=C[C@H](O1)[C@@H]1C=CN=C[C@@H]12; activation energy 169 kJ/mol, ΔE 75 kJ/mol  ([4+2] cycloaddition)
5. COCc1occc1C1C=CCN=C1; activation energy 254 kJ/mol, ΔE 35 kJ/mol  (addition)